Isomers by computed energy, kcal/mol (electronic energies, gas phase; best shapes found; ±0.6 kcal/mol)

N=CC1=C(N)COC1 < C=C(C=N)C(N)C=O < C=C(C=N)/C(N)=C\O < N=C=C1COCC1N < C=C(C=N)C(=[NH2+])C[O-]
0.0, 6.7, 17.2, 20.8, 59.3

---

OC(C(F)=S)c1cnc[nH]1 < O=CC(F)(S)C1=NCN=C1 < O[C@H]1[C@@]2(C=NC=N2)[C@]1(F)S < O[C@H]1C2=NC=N[C@@H]2[C@]1(F)S
0.0, 17.6, 35.1, 41.9

---

[O-][C@@H]1COCC[C@H]1Cl < [O-]C[C@@H]1OCC[C@H]1Cl < [O-]C[C@H]1OCC[C@H]1Cl < [O-]C/C=C(\Cl)CCO < [O-]CC[C@@H](Cl)[C@H]1CO1 < OCC[C-](Cl)C1CO1 < OCC[C@@H](Cl)[C@H]1[CH-]O1 < [CH2-]O[C@H]1OCC[C@H]1Cl
0.0, 6.4, 11.8, 13.0, 25.3, 38.9, 40.3, 49.9

---

OC1CN=CSC1=S < S=C(S)C1CN=CO1 < S[C@@]12O[C@@H]1CN=CS2 < OC1C=N[CH-][S+]2SC12 < OC(=C=S)C/N=C\S < [O-]C1C[NH+]=CSC1=S
0.0, 1.8, 22.0, 33.9, 34.3, 44.0